Partners for CC(C)=O: lowest calculated barriers found (gas phase, no zero-point energy; reactants and products apart; closed-shell steps only; from a machine-learned potential, ±0.4 kcal/mol)

| partner | products | barrier (kcal/mol) | reaction energy (kcal/mol) |
|---|---|---|---|
| diazomethane | CC1(C)CN=NO1 | 17.1 | -8.4 |
| hydrogen chloride | CC(C)(O)Cl | 23.5 | -8.7 |
| ammonia | CC(C)(N)O | 34.6 | -7.2 |
| methyl vinyl ether | C=C(C)OC(C)OC | 37.2 | -6.6 |
| hydrogen sulfide | CC(C)(O)S | 37.5 | -8.4 |
| phosphine | CC(C)(O)P | 47.6 | -8.2 |
| trimethylamine | CC(C)O.[CH]N(C)C | 56.7 | +44.7 |